Calculated barriers (gas phase, no zero-point energy; relative to separate molecules; closed-shell steps only)

**CCOC1NCOC(P)=C1C**

| product | barrier (kcal/mol) | kind |
|---|---|---|
| C=N.CCO/C=C(\C)C(=O)P | 35.6 ± 0.8 | retro-[4+2] cycloaddition |
| C=N.CCO/C=C(/C)C(=O)P | 41.7 ± 0.8 | retro-[4+2] cycloaddition |
| CC1=C(P)OCN=C1.CCO | 50.9 ± 0.8 | loss of ethanol |
| C=N[C@H](OCC)[C@@H](C)C(=O)P | 54.3 ± 0.8 |  |
| CCO[C@H]1NCOC(=P)[C@@H]1C | 58.6 ± 0.8 |  |
| CCOC(NCO)C(C)=C=P | 61.1 ± 0.8 |  |
| CCO/C=C(\C)C(P)OC=N | 78.0 ± 0.8 |  |

**CC(S)(C#N)CN**

| product | barrier (kcal/mol) | kind |
|---|---|---|
| CC(S)(C#N)C=N.[H][H] | 65.8 ± 0.5 | loss of hydrogen |
| CC(=S)C#N.CN | 68.2 ± 0.5 | loss of methylamine |
| C=N.C[C-]([SH2+])C#N | 73.1 ± 0.5 |  |
| CC(N)(C#N)CS | 75.6 ± 0.5 |  |
| C#N.CC(=S)CN | 80.7 ± 0.5 | loss of hydrogen cyanide |

**C#C/C(P)=C\C.N=C=C(Br)N=O**

| product | barrier (kcal/mol) | kind |
|---|---|---|
| C/C=C(/P)c1conc(Br)c1=N | 16.2 ± 0.9 | [4+2] cycloaddition |
| C#CC(=P)C=C.N=C/C(Br)=N/O | 32.3 ± 0.8 |  |

**CN1N=C1CF.C[C@H](Cl)[C@@H](S)Br**

| product | barrier (kcal/mol) | kind |
|---|---|---|
| C[C@H](Cl)[C@H](Br)S[C@]1(CF)NN1C | 33.5 ± 0.9 | addition |

**CCNC(=O)C(=O)C=S**

| product | barrier (kcal/mol) | kind |
|---|---|---|
| CC/N=C1\OC1(O)C=S | 49.3 ± 0.7 |  |
| CCNC(=O)C(O)=C=S | 73.0 ± 2.1 | [1,3] hydrogen shift |
| C=C.NC(=O)C(=O)C=S | 87.1 ± 0.6 | loss of ethylene |

**CNCON(C)B(C)C**

| product | barrier (kcal/mol) | kind |
|---|---|---|
| C=NB(C)C.CNCO | 69.8 ± 0.6 |  |

**CC#C/C(=C\CO)ONC**

| product | barrier (kcal/mol) | kind |
|---|---|---|
| C=N.CC#CC(=O)CCO | 29.8 ± 0.8 |  |
| CC=C=C=CCO.CN=O | 55.1 ± 0.7 |  |
| CNOC1=C=C(C)OCC1 | 68.5 ± 0.7 |  |

**C=C(N)CO.C=CCC=C=O**

| product | barrier (kcal/mol) | kind |
|---|---|---|
| CC(CC=C=O)CC(=N)CO | 30.2 ± 0.8 | addition |
| N=C(CO)CCCCC=C=O | 31.9 ± 0.8 | addition |
| C=CCCC(=O)OCC(=C)N | 39.3 ± 0.8 | addition |
| C=CC/C=C\OCC(=N)CO | 51.4 ± 0.8 | addition |
| C=CCC=C=O.CC(=N)CO | 74.6 ± 0.8 | hydrogen shift, carried by another molecule |